[4+2] cycloaddition: 15 computed examples (gas phase, no zero-point energy; relative to separate molecules)

(barrier; kcal/mol)
C=C/C=C/OC.CC(=O)OC(=O)CF>>CO[C@H]1C=CC[C@](CF)(OC(C)=O)O1  16.0 ± 1.0
C=P.FCc1ccccc1>>FC[C@@]12C=C[C@@H](C=C1)CP2  19.5 ± 0.7
C=C/C=C/OC.CC(=O)OC(=O)CCl>>CO[C@H]1C=CC[C@@](CCl)(OC(C)=O)O1  22.1 ± 1.0
C=C=C1C=CN1.COC(=S)CBr>>C=C1S[C@](CBr)(OC)[C@H]2C=C1N2  23.1 ± 0.8
C=CC(=C)C.CC(=O)OC(=O)CO>>CC(=O)OC1(CO)CC=C(C)CO1  28.9 ± 0.5
C=CCC(=O)OC(C)=O.c1ccncc1>>CC(=O)OC(=O)C[C@H]1C[C@@H]2C=C[C@H]1C=N2  28.9 ± 1.1
C1=CCC=C1.O=C(O)CF>>O[C@]1(CF)O[C@H]2C=C[C@@H]1C2  30.1 ± 0.7
C=CC=C.CC(=O)OC(=O)CS>>CC1(OC(=O)CS)CC=CCO1  32.7 ± 0.8
C=CC(=C)C.FCc1ccc(Cl)cc1>>C=C[C@]1(C)C[C@@]2(CF)C=C[C@]1(Cl)C=C2  34.5 ± 1.0
C=CC=C.FCc1ccncc1>>FCC1=CC=N[C@H]2CC=CC[C@@H]12  36.1 ± 0.8
C=CC(=C)C.FCOc1ccccc1>>C=C(C)[C@H]1C[C@@H]2C=C[C@H]1C=C2OCF  36.9 ± 1.0
O=CCF.Oc1ccccc1>>OC1=C[C@H]2C=C[C@@H]1[C@@H](CF)O2  39.0 ± 0.8
C=COC.FCCc1ccccc1>>CO[C@H]1C[C@@]2(CCF)C=C[C@@H]1C=C2  39.7 ± 0.9
C=CC(=C)C.FCOc1ccccc1>>CC1=CC[C@H]2C=CC=C(OCF)[C@H]2C1  40.1 ± 1.0
NC(=O)CF.c1c[nH]cn1>>N[C@]1(CF)O[C@@H]2C=N[C@H]1N2  46.1 ± 0.7